Calculated reactions (gas phase, electronic energies; machine-learned potential, ±0.5 kcal/mol)

**COC(=O)CC(O)(CCO)OC**

| product | barrier (kcal/mol) |
|---|---|
| CO.COC(=O)CC(=O)CCO | 49.6 |
| COC(=O)C/C(=C/CO)OC.O | 69.1 |
| COC(=O)CCO.COC(C)=O | 75.0 |
| C=O.COC(=O)CC(C)(O)OC | 94.5 |
| COCC(O)(CCO)OC.[C-]#[O+] | 108.8 |

**CCC(O)(CCCO)OC**

| product | barrier (kcal/mol) |
|---|---|
| CCC(=O)CCCO.CO | 47.1 |
| C/C=C(\O)CCCO.CO | 68.4 |
| C=CCC(O)(CC)OC.O | 73.3 |
| C/C=C(/CCCO)OC.O | 78.6 |
| CC.COC(=O)CCCO | 84.5 |